Isomers, calculated energies in kJ/mol (gas phase, electronic energies; best shapes found; from a machine-learned potential, ±3 kJ/mol)

| isomer | energy |
|---|---|
| OC1C=NC=CN1NC=S | 0 |
| S[C@@H]1NN2C=CN=C[C@H]2O1 | 25 |
| SC1NN2CC=NC=C2O1 | 33 |
| S[C@@H]1NN2[C@@H]3C=NC[C@@]32O1 | 89 |

---

| isomer | energy |
|---|---|
| CCC(OC=O)SC | 0 |
| CS[C@@H]1CC[C@@H](O)O1 | 14 |
| CSC(O)CCC=O | 39 |

---

| isomer | energy |
|---|---|
| CC1=CCN=C1C(C)Br | 0 |
| CC1=NCCC(C)=C1Br | 12 |
| CC1=C(Br)C(C)N=CC1 | 21 |
| CC1=C(Br)C(C)NC=C1 | 23 |
| CC1=CCN2[C@@H](C)[C@]12Br | 98 |
| C=C/C(C)=C(Br)\N=C\C | 108 |

---

| isomer | energy |
|---|---|
| C=CC(N)CCC=O | 0 |
| C=CC(=N)CCCO | 4 |
| C=CC1CCCON1 | 124 |